Isomers by computed energy, eV (gas phase, no zero-point energy; best shapes found; from a machine-learned potential, ±0.02 eV)

isomer,energy
FCC1=NCCO1,0.00
C/C=N\C(=O)CF,0.03
FC1=NCCOC1,0.09
O=C(CF)N1CC1,0.68
F/C=C1/NCCO1,0.75

---

isomer,energy
CSN(N)CF,0.00
C[NH2+]N([S-])CF,1.18
CSN([NH3+])[CH-]F,3.22